CC(=O)OC(C)=O with 6 partners: lowest computed barriers found (gas phase, electronic energies; relative to the pair in contact; products in contact; from a machine-learned potential)

- methoxymethyl cation → COCO/C(C)=[O+]\C(C)=O (barrier 5 ± 2 kJ/mol, reaction energy 0 ± 2 kJ/mol)
- hydroxide → C=C([O-])OC(C)=O.O (barrier 25 ± 1 kJ/mol, reaction energy -65 ± 1 kJ/mol)
- cyanomethanide → C=C([O-])OC(C)=O.CC#N (barrier 29 ± 3 kJ/mol, reaction energy -64 ± 3 kJ/mol)
- acetaldehyde enolate → CC(=O)CC=O.CC(=O)[O-] (barrier 44 ± 2 kJ/mol, reaction energy -92 ± 2 kJ/mol)
- cyanide → CC(=O)C#N.CC(=O)[O-] (barrier 51 ± 3 kJ/mol, reaction energy -6 ± 3 kJ/mol)
- dihydrogen phosphate → CC(=O)O.CC(=O)OP(=O)([O-])O (barrier 59 ± 4 kJ/mol, reaction energy -74 ± 4 kJ/mol)